Computed reactions and their energies (gas phase, no zero-point energy; reactants and products apart; from a machine-learned potential, ±0.6 kcal/mol)

product, reaction energy (kcal/mol)

Reactions of C#C/C(NO)=C(/C)CN
C#C/C(=[NH+]/[O-])C(C)CN	-4.6
C=C=C(NO)/C(C)=C\N	-9.7
C#C[C@@]1([C@H](C)CN)NO1	7.0
Reactions of CN(O)C(Cl)Br.S=C1C=CCO1
CN(O[C@@]1(S)C=CCO1)[C@H](Cl)Br	-2.6
CN(O[C@@H]1COC(=S)C1)[C@H](Cl)Br	-12.8
CN(O[C@@H]1COC(=S)C1)[C@@H](Cl)Br	-12.2
Reactions of CC/C=C(/F)SC(C)=O
CCC(C(C)=O)C(F)=S	-3.4
C/C=C/C(F)=S.CC=O	19.3
C/C=C\[C@@]1(F)S[C@@]1(C)O	11.9
CC(=O)F.CCC=C=S	12.2
C/C=C\C(F)=S.CC=O	22.5
C=C=O.CCCC(F)=S	22.6
C=C(O)S/C(F)=C\CC	18.3
Reactions of C=C=CSC.Fn1sccc1=S
C=C(Sc1ccsn1)C(F)SC	-99.7
CS/C=C(/CF)Sc1ccsn1	-100.6
C#C[C@@H](SC)S[C@@H]1C=CSN1F	-8.7